Lowest calculated barriers found (gas phase, electronic energies; relative to separate molecules; ±0.7 kcal/mol)

reaction, barrier, reaction energy (kcal/mol)
C1=C2CC2CC1.N[SiH2]CF -> N[SiH](CF)C1=CCCCC1 | 23.6 | -81.5